Loss of propene: 6 computed examples (electronic energies, gas phase; closed-shell steps only; ±0.6 kcal/mol)

(barrier; kcal/mol)
CCCOC(F)([SiH2]C)C(F)=S → C=CC.C[SiH2]C(O)(F)C(F)=S: 66
C=CC/C(=C/SC)C1CC1 → C=CC.CSC#CC1CC1: 67
CCP(O)C(C)CO → C=CC.CCP(O)O: 68
CCCP1=CN=NC=1 → C=CC.c1n[nH]cp1: 47
C=C(C)C(O)C(=O)CC → C=CC.CCC(=O)C=O: 99
C/C=C\OCOC(CC)[SiH2]C → C=CC.CC[C@H]1OCO[Si@@H]1C: 60